Calculated reaction energies (gas phase, no zero-point energy; relative to separate molecules; products apart, ions in contact; closed-shell steps only)

Reactant: N#CN1NO1.OC1[BH2-][SH+]1
Product: N=C(OC1[BH2-][SH+]1)N1NO1
Reaction energy: -23.7 ± 0.6 kcal/mol


Reactant: C/C=C(/PON)C(C)CN
Product: C/C=C(/[PH-])C(C)CN.[NH2+]=O
Reaction energy: 50.2 ± 2.1 kcal/mol

Reactant: C/C=C(/PON)C(C)CN
Product: C/C=C(\CC)PON.C=N
Reaction energy: 23.1 ± 0.7 kcal/mol


Reactant: C/C(O)=C/N(C)C(=S)CN
Product: CC1=CN(C)C(S)(CN)O1
Reaction energy: 8.9 ± 0.8 kcal/mol

Reactant: C/C(O)=C/N(C)C(=S)CN
Product: CC1=CN(C)C(CN)SO1
Reaction energy: 16.7 ± 0.7 kcal/mol

Reactant: C/C(O)=C/N(C)C(=S)CN
Product: CC(=O)[C@H]1S[C@H](CN)N1C
Reaction energy: 10.9 ± 0.8 kcal/mol

Reactant: C/C(O)=C/N(C)C(=S)CN
Product: CC(=O)CN(C)C(=S)CN
Reaction energy: -8.0 ± 0.7 kcal/mol